Calculated reactions, lowest barriers found (gas phase, no zero-point energy; reactants and products apart; closed-shell steps only; from a machine-learned potential)

product, barrier, reaction energy (kJ/mol)

**C#CCCCC(C)N**
C#CCCCC=C.N	300 ± 2	69 ± 2  (loss of ammonia)
C#CCC/C=C\C.N	317 ± 2	66 ± 2  (loss of ammonia)
CC1CCCC=CN1	343 ± 9	-121 ± 2

---

**Clc1ccc(C2CO2)cc1.[SiH4]**
[SiH3]OCCc1ccc(Cl)cc1	198 ± 3	-263 ± 3
[SiH3][C@H]1C=C(Cl)CC=C1[C@@H]1CO1	203 ± 3	10 ± 3  (addition)
[SiH3][C@H]1C=C(Cl)CC=C1[C@H]1CO1	205 ± 3	11 ± 3  (addition)
[SiH3][C@H]1C=C([C@H]2CO2)CC=C1Cl	205 ± 3	11 ± 3  (addition)
[SiH3][C@@]1(Cl)C=C[C@H]([C@H]2CO2)C=C1	209 ± 3	25 ± 3  (addition)
[SiH3][C@@]1([C@H]2CO2)C=C[C@H](Cl)C=C1	209 ± 3	23 ± 3  (addition)
CC(O[SiH3])c1ccc(Cl)cc1	237 ± 3	-273 ± 3

---

**CB/C=C(/Br)OCN**
C=N.CB/C=C(\O)Br	110 ± 2	62 ± 2

---

**C1CO1.COO**
COOCCO	197 ± 1	-135 ± 1
COCOOC	307 ± 1	-116 ± 1

---

**C[C@H](N)[C@H](N)[C@H](N)Cl**
C[C@H](N)[C@H](N)C=N.Cl	107 ± 2	80 ± 2  (loss of hydrogen chloride)
C=C[C@H](N)[C@H](N)Cl.N	309 ± 2	69 ± 2  (loss of ammonia)
C[C-](N)[C@H]([NH3+])[C@H](N)Cl	314 ± 2	293 ± 2  ([1,3] hydrogen shift)
CC(N)/C(N)=C/Cl.N	338 ± 2	52 ± 2  (loss of ammonia)
C.N=C[C@H](N)[C@H](N)Cl	372 ± 9	77 ± 2  (loss of methane)

---

**CC(C)/C=C/P.OC1=C(Cl)CC1**
CC(C)[C@H](C=P)[C@]1(O)CC[C@H]1Cl	119 ± 4	-98 ± 4  (addition)
CC(C)C[C@H](P)[C@]1(Cl)CC=C1O	167 ± 4	-94 ± 4  (addition)
CC(C)/C=C/P[C@]1(Cl)CC[C@H]1O	281 ± 4	-115 ± 4  (addition)

---

**C=C/C([SiH2]C)=C(\C)CCC**
C[SiH2]C1=CC[C@H](C)C[C@@H]1C	292 ± 3	-93 ± 3

---

**C/C=C(/C#CC#CNN)C=O**
CC1=C(C=O)C1=C=C=CNN	370 ± 3	116 ± 3